[4+2] cycloaddition, calculated (gas phase, electronic energies; relative to separate molecules; closed-shell steps only; from a machine-learned potential, ±4 kJ/mol)

(barrier; kJ/mol)
C#CC(=O)NS.C=C(C=O)N=N>>N=NC1(C=O)C=C=C(NS)OC1  147
ClC#CC1=NOO1.S=C1CC2=C1OO2>>S=C1C[C@@]23OO[C@@]12C(Cl)=C=C1OON13  38
C=C1PC=C1Br.CNOC(O)=S>>CNO[C@@]1(O)SCC2=C(Br)[C@H]1P2  160
N=C(N)C(=O)F.NC#CC=O>>NC1=C=CONC1(N)C(=O)F  245